Computed activation energies (gas phase, electronic energies; relative to separate molecules)

product, barrier (kcal/mol)

C=CC(=O)Cc1ccc(OC)cc1.Cl
COc1ccc(C/C(O)=C/CCl)cc1	10.5 ± 1.0

C=CC(=O)CC1CCC1.Cl
O/C(=C\CCl)CC1CCC1	13.1 ± 0.7
CC(Cl)C(=O)CC1CCC1	41.0 ± 0.7
O=C(CCCl)CC1CCC1	41.6 ± 0.7

C=CC(C)=O.Cl
C/C(O)=C/CCl	11.2 ± 0.4
C=CC(C)(O)Cl	22.9 ± 0.4
C/C(O)=C\CCl	33.6 ± 0.4
C[C@]1(O)C[C@H]1Cl	36.4 ± 0.4
CC(=O)CCCl	42.0 ± 0.4
CC(=O)C(C)Cl	42.4 ± 0.4
C=C.CC(=O)Cl	51.5 ± 0.4

C=CC(=O)CCC(=O)O.Cl
O=C(O)CC/C(O)=C/CCl	13.0 ± 0.7
C=CC(O)(Cl)CCC(=O)O	24.5 ± 0.7
CC(Cl)C(=O)CCC(=O)O	42.1 ± 0.7

CC(=O)/C=C/c1ccncc1.Cl
CC(O)(Cl)/C=C/c1ccncc1	21.7 ± 0.8
CC(=O)/C=C/C1=CC=NC(Cl)C1	50.6 ± 0.8

C=CC(=O)CCO.Cl
OCC/C(O)=C/CCl	13.0 ± 0.6
C=CC(O)(Cl)CCO	27.0 ± 0.6
O=C(CCO)CCCl	42.1 ± 0.6
CC(Cl)C(=O)CCO	42.3 ± 0.6